Easiest reactions found, calculated (gas phase, no zero-point energy; relative to the pair in contact; products in contact; ±1.1 kcal/mol)

product, barrier, reaction energy (kcal/mol)

C=[N+]([O-])[O-].O=S(=O)(Cl)Cc1ccncc1
[CH2-][N+](=O)OS(=O)(=O)Cc1ccncc1.[Cl-]	6	-10
O=S(=O)(Cl)C=C1C=C[N-]C=C1.[CH2-][N+](=O)O	7	2
C[N+](=O)[O-].O=S(=O)(Cl)C=C1C=C[N-]C=C1	13	-15